Calculated reaction energies (electronic energies, gas phase; reactants and products apart; closed-shell steps only; from a machine-learned potential, ±0.02 eV)

reactant: CN(N)/C=N\C1NC1(C)C
product: C.CC1(C)N/C1=N\C=N\N
reaction energy: 0.53 eV

reactant: C[C@H](O)[C@@H](O)CC[SiH3]
product: CC[C@H](O[SiH3])[C@H](C)O
reaction energy: -0.99 eV

reactant: C[C@H](O)[C@@H](O)CC[SiH3]
product: CC(O)/C=C/C[SiH3].O
reaction energy: 0.62 eV

reactant: C[C@H](O)[C@@H](O)CC[SiH3]
product: C=CC(O)CC[SiH3].O
reaction energy: 0.73 eV

reactant: C[C@H](O)[C@@H](O)CC[SiH3]
product: C/C(O)=C\CC[SiH3].O
reaction energy: 0.49 eV

reactant: C[C@H](O)[C@@H](O)CC[SiH3]
product: C/C=C(/O)CC[SiH3].O
reaction energy: 0.50 eV

reactant: C[C@H](O)[C@@H](O)CC[SiH3]
product: CC=O.OCCC[SiH3]
reaction energy: 0.80 eV

reactant: NSC12CP1C2.S=C1CN=CO1
product: S=C1CNC(NSC23CP2C3)O1
reaction energy: -0.73 eV

reactant: NSC12CP1C2.S=C1CN=CO1
product: C1=NCC(SNSC23CP2C3)O1
reaction energy: -0.14 eV

reactant: C/C=C1/CNC(C)C1
product: C/C=C1\[CH-]C(C)[NH2+]C1
reaction energy: 2.40 eV

reactant: C/C=C1/CNC(C)C1
product: C=C(CC)C/N=C/C
reaction energy: 0.44 eV

reactant: C/C=C1/CNC(C)C1
product: C=CNCC(=C)CC
reaction energy: 0.66 eV

reactant: C/C=C1/CNC(C)C1
product: C=C(CC)C/N=C\C
reaction energy: 0.60 eV

reactant: C/C=C1/CNC(C)C1
product: C=C(CC)CC(C)=N
reaction energy: 0.09 eV

reactant: C/C=C1/CNC(C)C1
product: CC[C@]12C[C@H](C)N1C2
reaction energy: 1.14 eV

reactant: CC(C)=C1SC1(C)CO
product: C=C(CO)C(S)=C(C)C
reaction energy: 0.06 eV

reactant: CC(C)=C1SC1(C)CO
product: C=C(C)C(=S)C(C)CO
reaction energy: -0.09 eV

reactant: CC(C)=C1SC1(C)CO
product: C=O.CC1=C(C(C)C)S1
reaction energy: 1.87 eV

reactant: C#CC1=NCCC(CC=N)=C1
product: C#CC1=CC(CC=N)CC=N1
reaction energy: 0.06 eV

reactant: C#CC1=NCCC(CC=N)=C1
product: C#CC1=C/C(=C/C=N)CCN1
reaction energy: -0.25 eV

reactant: C#CC1=NCCC(CC=N)=C1
product: C=C=C1C=C(CC=N)CC=N1
reaction energy: -0.18 eV